[1,3] hydrogen shift, calculated (gas phase, electronic energies; closed-shell steps only; from a machine-learned potential)

reaction energy in kcal/mol
C/N=C(/C)C#CC(=O)C(C)C → C=C(C#CC(=O)C(C)C)NC: 3.3 ± 0.8
O=CC(Cl)/C=C/CCl → O/C=C(Cl)\C=C\CCl: 2.9 ± 0.6
C=C1CC(O)=C(P)C1 → C=C1CC(=O)C(P)C1: -6.6 ± 0.6
NCCOCOCC(N)=O → N=C(O)COCOCCN: 12.2 ± 0.7
C=NC(N)C(N)=O → C=NC(N)C(=N)O: 14.8 ± 0.5
O=C(O)COCOCS → OC(O)=COCOCS: 29.3 ± 0.6
CC#CCOCOCS(C)(=O)=O → C=S(=O)(O)COCOCC#CC: 46.8 ± 0.8
C=CC(C=O)c1cccs1 → C=C/C(C=O)=C1/CC=CS1: 9.9 ± 0.7
O=C(Br)CCF → O/C(Br)=C/CF: 19.4 ± 0.4
CC[C@H](OC)[C@H](C)C(C)=O → CCC(OC)/C(C)=C(/C)O: 7.3 ± 0.4
C=C(C)CC(=O)Br → C=C(C)/C=C(/O)Br: 18.7 ± 0.5
CCCOCOCCC(C)=O → C=C(O)CCOCOCCC: 15.3 ± 0.5
C=C(C)N1OCSCC1C=O → C=C(C)N1OCSC/C1=C\O: 8.8 ± 0.8
CSC(=O)CC=N → CSC(=O)/C=C/N: -5.4 ± 0.5
CCC(N)(S)OCNS → CCC([NH3+])([S-])OCNS: 13.2 ± 0.6
CB(O)C(=N)C=N → CB(O)C(N)=C=N: 8.6 ± 0.5
C=CC(C=O)c1ccc(C)cc1 → C/C=C(\C=O)c1ccc(C)cc1: -5.5 ± 0.5
C=C(F)N/C(=N/C)C(O)=S → C/N=C(/N=C(/C)F)C(O)=S: -5.9 ± 0.7
O=CC(/C=C/Cl)c1cccs1 → O/C=C(\C=C\Cl)c1cccs1: -0.3 ± 0.8
NC/C(=C/CO)N=O → [NH2+]=C/C(=C/CO)N[O-]: 31.9 ± 2.1
CC(=O)O/C=C/CC=O → C=C(O)O/C=C/CC=O: 26.3 ± 0.4
CCC(=O)Br → C/C=C(/O)Br: 20.2 ± 0.3
C=NC(N)C(N)=O → C=N/C(N)=C(/N)O: 16.9 ± 0.5
C=CC(C=O)C(=O)OC → C=C/C(=C/O)C(=O)OC: -6.9 ± 0.4
CC/C=C\C(C=O)C(N)=O → CC/C=C\C(C=O)C(=N)O: 12.4 ± 0.7